Computed reactions and their energies (electronic energies, gas phase; relative to the pair in contact; from a machine-learned potential, ±0.5 kcal/mol)

reactant: C=[OH+].O=S=O
product: O=[SH]OC=[OH+]
reaction energy: 7 kcal/mol